Computed reactions, easiest found (gas phase, no zero-point energy; products apart; closed-shell steps only)

reactant: CCP(C)C(C)(C)CC
product: C=C(C)CC.CCPC
barrier: 71.0 ± 0.7 kcal/mol
reaction energy: 24.4 ± 0.6 kcal/mol

reactant: CCP(C)C(C)(C)CC
product: CCC(C)(CC)P(C)C
barrier: 112.0 ± 2.1 kcal/mol
reaction energy: 0.4 ± 0.6 kcal/mol